Isomers, calculated energies in eV (gas phase, no zero-point energy; best shapes found)

C=C(C)N(C#CC)NC  0.00
CN[N+]1=C(C)CC(C)=[C-]1  0.27 ± 0.03
C=C=[C-][N+](NC)=C(C)C  1.28 ± 0.03

---

C=C=CCC(=S)CC  0.00
C#CCSC(=C)CC  0.28 ± 0.02
CCC1(C)C=C=CS1  1.10 ± 0.09

---

CC(C)(/C=C/CO)O[SiH3]  0.00
CC(C)(O[SiH3])[C@@H]1C[C@H]1O  0.24 ± 0.03
CC(C)(/C=C/CO)[OH+][SiH2-]  2.41 ± 0.03

---

CC(=S)/C=C(/C)O  0.00
CC(=O)/C=C(/C)S  0.08 ± 0.02
C=C(O)/C=C(/C)S  0.74 ± 0.02
CC(O)=C=C(C)S  1.35 ± 0.02